Ring closure (ring of 4), calculated (gas phase, no zero-point energy; closed-shell steps only)

barrier in eV
C=N/C(F)=C(/C)C(=C)Cl → C=NC1(F)CC(Cl)=C1C: 1.61 ± 0.03
C=C(O)C(=O)N(C)CO → CN(CO)C1=C(O)CO1: 2.94 ± 0.03
C/C(C=S)=C(/S)C(C)(C)C → CC1=CSC1(S)C(C)(C)C: 1.36 ± 0.09
C=C=C(C)/N=C\O → C=C1C(C)=NC1O: 1.96 ± 0.02
C=C1/C(=C/N)[SiH]1CN → NC[Si@@H]1C2=C1[C@H](N)C2: 2.19 ± 0.03
CCC(N)(O)C#CN → CCC1(O)[C-]=C(N)[NH2+]1: 2.04 ± 0.02